Calculated relative energies of isomers, kcal/mol (electronic energies, gas phase; best shapes found)

| isomer | energy |
|---|---|
| CC1(Br)CCCC2=CCCN21 | 0 |
| CC(Br)CCCC1=NCC=C1 | 12 ± 1 |
| C/C=C\C1(Br)CCCC(C)=N1 | 18 ± 1 |
| C=C(Br)CCCC1=NCCC1 | 21 ± 1 |
| C/C(Br)=C\CCC1=CCCN1 | 27 ± 1 |
| CC1(Br)CCC=C2[CH-]CC[NH+]21 | 63 ± 1 |

| isomer | energy |
|---|---|
| CCOC(O)(C=S=O)NOCl | 0 |
| CCOC(C=S)(OO)[NH+]([O-])Cl | 55 ± 1 |
| CCOC(C=S)(NOCl)OO | 58 ± 1 |

| isomer | energy |
|---|---|
| C/C=C/C1CB(C)CC1=C=O | 0 |
| C=C/C=C/CC(BC)C=C=O | 27 ± 1 |
| CB[C@@H]1C[C@H](/C=C/C)C1=C=O | 33 ± 1 |

| isomer | energy |
|---|---|
| SC1CCOC1 | 0 |
| C[C@@H]1S[C@@H]1CO | 3 ± 1 |
| C=CC(O)CS | 7 ± 1 |
| C=CC(S)CO | 7 ± 1 |
| OC/C=C/CS | 8 ± 1 |
| C[C@@H]1OC[C@H]1S | 14 ± 1 |
| C[C@@H]1OC[C@@H]1S | 15 ± 1 |

| isomer | energy |
|---|---|
| C=CCSC1=NSCC1OC | 0 |
| COC1CSN=C1SC1CC1 | 5 ± 1 |
| CO/C(C)=C(/N=S)SC1CC1 | 41 ± 2 |

| isomer | energy |
|---|---|
| OC/C=C(/Cl)CO | 0 |
| OC/C=C\OCCl | 6 ± 1 |
| OC[C@@H](Cl)[C@H]1CO1 | 9 ± 1 |